Isomers, calculated energies in kcal/mol (gas phase, electronic energies; best shapes found; machine-learned potential, ±0.4 kcal/mol)

| isomer | energy |
|---|---|
| ClC1CCCC1 | 0.0 |
| C=C(CC)CCl | 15.7 |
| CC1(Cl)CCC1 | 16.3 |
| CC/C=C/CCl | 16.4 |
| C=CC(C)CCl | 16.8 |
| C=CCCCCl | 17.2 |
| ClCC1CCC1 | 20.7 |

| isomer | energy |
|---|---|
| NC(=O)[C@@H]1CC[C@@H]1Br | 0.0 |
| N=C(O)[C@@H]1CC[C@@H]1Br | 12.6 |
| N/C(O)=C/C/C=C/Br | 22.2 |